Computed reactions, easiest found (gas phase, no zero-point energy; reactants and products apart)

reaction, barrier, reaction energy (kcal/mol)
CC1=CC(O)O1.O=CB(O)CF -> C[C@@H]1O[C@H](O)[C@H]1C(=O)B(O)CF | 28.8 ± 0.8 | -33.4 ± 0.8
CC1=CC(O)O1.O=CB(O)CF -> C[C@@]1(OB(C=O)CF)C[C@@H](O)O1 | 29.1 ± 0.8 | -23.5 ± 0.8
CC1=CC(O)O1.O=CB(O)CF -> C=C1O[C@@H](O)[C@@H]1OCB(O)CF | 38.1 ± 0.9 | -14.8 ± 0.8
CC1=CC(O)O1.O=CB(O)CF -> CC1=CC(OB(O)C=O)O1.CF | 39.4 ± 0.8 | -29.3 ± 0.8
CCCC(=C=O)PC -> CCC/C(C=O)=P\C | 45.8 ± 0.6 | -0.7 ± 0.6
CCCC(=C=O)PC -> CCCC1C(=O)P1C | 57.2 ± 0.6 | 12.0 ± 0.6
CCCC(=C=O)PC -> C=C.C=C(C=O)PC | 67.0 ± 2.1 | 29.1 ± 0.6
CCCC(=C=O)PC -> CCC/C([C]O)=P\C | 68.7 ± 0.6 | 52.3 ± 0.6
CCCC(=C=O)PC -> C=CC.CPC#CO | 70.5 ± 0.6 | 54.7 ± 0.6
CCCC(=C=O)PC -> CCCC(=P)C(C)=O | 70.6 ± 0.6 | 0.6 ± 0.6
CCCC(=C=O)PC -> CCCC1=C(O)P1C | 74.7 ± 0.6 | 22.5 ± 0.6